Addition, calculated barrier (gas phase, electronic energies; relative to separate molecules; closed-shell steps only; from a machine-learned potential)

barrier in kcal/mol
COCOCCC(C)=O.F → COCOCCC(C)(O)F: 36.0 ± 0.7
COCOCC(=O)OC.Cl → COCOCC(O)(Cl)OC: 24.9 ± 0.7
C=[O+][O-].COCOCC1CCC1 → COCOC(COO)C1CCC1: 24.8 ± 0.5
C=C1OC1CC.CC(C)P(C)O → CC[C@H]1O[C@@]1(C)OP(C)C(C)C: 42.0 ± 0.9
C#[N+][O-].COCOCOC → COCOC(/C=N\O)OC: 59.0 ± 0.8
C=COC.CCCOCOC → CCCOC(CCOC)OC: 99.0 ± 0.5
COCOCC=O.O=COO → COCO/C=C\OC(O)OO: 39.1 ± 0.5
C=CC(=C)OC.COCOCCF → C=C(OC)[C@H](C)[C@@H](F)COCOC: 95.2 ± 0.9
C=CCOCOC.O=CO → COCO/C=C/CC(O)O: 42.4 ± 0.4
C=C(C)COCOC.CNC → COCOCC(C)CN(C)C: 51.3 ± 0.8